Retro-[4+2] cycloaddition: 10 computed examples (gas phase, electronic energies; products apart; closed-shell steps only)

barrier, reaction energy in kJ/mol
C/N=C1/CN=C(C)NN1 | C=NC(C)=N.CN=C=N | 234 ± 3 | 47 ± 3
O=C1C=CN(Cl)C(O)C1 | C=CO.O=C=C/C=N/Cl | 235 ± 3 | 171 ± 3
CC1=CC(C)(CO)CNC1 | C=C(C)/C=C(/C)CO.C=N | 266 ± 3 | 163 ± 3
OB(O)C1C=COC=C1 | C#C.O=C/C=C\B(O)O | 281 ± 3 | 189 ± 3
C1=CC(c2ccncc2)C=CO1 | C#C.O=C/C=C/c1ccncc1 | 294 ± 4 | 180 ± 4
CC1C=COC=C1 | C#C.C/C=C/C=O | 299 ± 1 | 183 ± 1
C=CC1C=COC=C1 | C#C.C=C/C=C\C=O | 300 ± 1 | 175 ± 2
CSC1C=COC=C1 | C#C.CS/C=C\C=O | 340 ± 2 | 195 ± 2
FC1C=COC=C1 | C#C.O=C/C=C\F | 345 ± 2 | 214 ± 2
ClCC1C=COC=C1 | C#C.O=C/C=C\CCl | 349 ± 2 | 207 ± 2